Calculated barriers (gas phase, no zero-point energy; from a machine-learned potential, ±0.02 eV)

Start: C/C=C(/CN)C(O)O

| product | barrier (eV) | kind |
|---|---|---|
| C/C=C(\C=O)CN.O | 2.16 | loss of water |
| CC[C@]1(CN)O[C@H]1O | 3.08 |  |
| C/C=C/CN.O=CO | 3.46 | loss of formic acid |
| C/C=C\C(O)O.C=N | 4.69 |  |